Lowest calculated barriers found (gas phase, no zero-point energy; reactants and products apart; closed-shell steps only)

# FC(=S)C1=CN=CC1

| product | barrier (kcal/mol) | reaction energy (kcal/mol) | kind |
|---|---|---|---|
| FC(=S)C1C=CN=C1 | 33.5 ± 0.6 | 8.9 ± 0.6 | [1,5] hydrogen shift |
| FC1=C2CC=NC2S1 | 41.7 ± 0.6 | 28.5 ± 0.6 | ring closure (ring of 4) |
| FC1N=CCC1=C=S | 63.0 ± 0.6 | 13.7 ± 0.6 | [1,3] shift of a group |

---

# C[C@H](C(C)(N)N)[C@](C)(N)C#N

| product | barrier (kcal/mol) | reaction energy (kcal/mol) | kind |
|---|---|---|---|
| CC(=N)[C@@H](C)[C@](C)(N)C#N.N | 55.3 ± 0.8 | 6.5 ± 0.8 | loss of ammonia |
| C[C@@H]1[C@](C)(N)NC(=N)[C@@]1(C)N | 60.4 ± 0.8 | -14.0 ± 0.8 |  |
| C=C(N)[C@@H](C)[C@](C)(N)C#N.N | 72.0 ± 0.8 | 10.8 ± 0.8 | loss of ammonia |
| CC(N)(N)[C@H]1CN[C][C@@]1(C)N | 92.9 ± 0.8 | 32.0 ± 0.8 |  |
| C[C@@H]1C(N)(N)CN[C][C@@]1(C)N | 102.6 ± 0.8 | 36.6 ± 0.8 |  |

---

# C[C@H]1N=CN[C@@H]1C

| product | barrier (kcal/mol) | reaction energy (kcal/mol) | kind |
|---|---|---|---|
| C[C@H]1[C@@H](C)N1C=N | 77.4 ± 2.1 | 27.0 ± 0.5 | [1,3] shift of a group |
| CC/C(C)=N\C=N | 79.1 ± 0.6 | 12.3 ± 0.5 |  |
| [C-]#[N+][C@H](C)[C@@H](C)N | 82.0 ± 0.5 | 19.7 ± 0.5 |  |
| C.CC1C=NC=N1 | 83.6 ± 0.5 | 17.4 ± 0.5 | loss of methane |
| C=CC(C)NC=N | 83.6 ± 0.5 | 15.6 ± 0.5 |  |

---

# B1CCO1.B1OC2=CP12

| product | barrier (kcal/mol) | reaction energy (kcal/mol) | kind |
|---|---|---|---|
| C#COBPB1CCO1 | 19.2 ± 2.1 | -50.7 ± 0.6 |  |

---

# C1=NC2=NCOC1O2

| product | barrier (kcal/mol) | reaction energy (kcal/mol) | kind |
|---|---|---|---|
| C=NC(=O)/N=C\C=O | 18.9 ± 0.6 | -41.6 ± 0.6 |  |
| C=O.N#C/N=C\C=O | 24.1 ± 0.6 | -17.1 ± 0.6 | loss of formaldehyde |
| C1=NC2=NCC(O1)O2 | 46.4 ± 0.6 | -13.5 ± 0.6 | [1,5] hydrogen shift |
| [C-]#[N+]C1=NCOCO1 | 54.9 ± 0.7 | -31.1 ± 0.6 |  |

---

# C/N=C(/Cl)C1CC1=O

| product | barrier (kcal/mol) | reaction energy (kcal/mol) | kind |
|---|---|---|---|
| C=C/C(Cl)=N\C.[C-]#[O+] | 27.6 ± 0.6 | -19.9 ± 0.6 | retro-[2+1] cycloaddition |
| C=N/C(Cl)=C\CC=O | 39.0 ± 0.6 | -20.1 ± 0.6 |  |
| C=C1C=C(Cl)N(C)O1 | 40.5 ± 2.1 | 9.4 ± 0.6 | [3,3] sigmatropic shift |
| C=N/C(Cl)=C/C(C)=O | 53.4 ± 0.6 | -24.2 ± 0.6 |  |
| C=N[C@]1(Cl)[C@H]2C[C@]21O | 60.2 ± 0.6 | 14.4 ± 0.6 |  |